Easiest reactions found, calculated (electronic energies, gas phase; relative to separate molecules; products in contact; closed-shell steps only; from a machine-learned potential)

Start: CC1CSNC1(C)C
- C[C@@H]1CNSC[C@@H]1C: activation energy 446 ± 2 kJ/mol, ΔE 7 ± 2 kJ/mol

Start: C[C@@]12CCCC[C@@H]1N2
- CC1CCCCC1=N: activation energy 262 ± 9 kJ/mol, ΔE -72 ± 2 kJ/mol
- CC1=CCCCC1N: activation energy 280 ± 2 kJ/mol, ΔE -43 ± 2 kJ/mol
- C=C1CCCCC1N: activation energy 285 ± 2 kJ/mol, ΔE -38 ± 2 kJ/mol
- CC1(N)C=CCCC1: activation energy 287 ± 2 kJ/mol, ΔE -43 ± 2 kJ/mol
- CCCCC1N=C1C: activation energy 432 ± 2 kJ/mol, ΔE 99 ± 2 kJ/mol

Start: C=CC1=CCCCC1
- C1=C2CCCCC2C1: activation energy 197 ± 1 kJ/mol, ΔE 56 ± 1 kJ/mol  (ring closure (ring of 4))
- C=C[C@@]12CCC[C@@H]1C2: activation energy 320 ± 9 kJ/mol, ΔE 56 ± 1 kJ/mol
- C/C=C1\C=CCCC1: activation energy 322 ± 1 kJ/mol, ΔE -5 ± 1 kJ/mol  ([1,5] hydrogen shift)

Start: CC1=C2CN2O1.CC1=CON1C#N
- C=C1[C@@H]([C@@]2(C)ON3C[C@@H]32)ON1C#N: activation energy 67 ± 4 kJ/mol, ΔE -271 ± 4 kJ/mol  (addition)

Start: C[O+]=C1C=CC(=CCO)C=C1
- COC1=CC/C(=C\C=[OH+])C=C1: activation energy 199 ± 2 kJ/mol, ΔE 49 ± 2 kJ/mol  ([1,4] hydrogen shift)
- C=C=C1C=CC(=[O+]C)C=C1.O: activation energy 276 ± 2 kJ/mol, ΔE 67 ± 2 kJ/mol  (loss of water)
- C=C1C=CC(=[O+]C)C=C1.C=O: activation energy 384 ± 2 kJ/mol, ΔE 65 ± 2 kJ/mol  (loss of formaldehyde)

Start: C/C=C(\C#CO)C(=O)Br
- C/C=C(\C=C=O)C(=O)Br: activation energy 149 ± 3 kJ/mol, ΔE -134 ± 3 kJ/mol
- C=CC(=C=CO)C(=O)Br: activation energy 182 ± 3 kJ/mol, ΔE -14 ± 3 kJ/mol  ([1,5] hydrogen shift)
- C[C@@H]1C2=C=C(O)O[C@@]21Br: activation energy 288 ± 3 kJ/mol, ΔE 276 ± 3 kJ/mol
- C=C/C(C#CO)=C(\O)Br: activation energy 298 ± 3 kJ/mol, ΔE 78 ± 3 kJ/mol  ([1,5] hydrogen shift)